Isomers by computed energy, kJ/mol (gas phase, no zero-point energy; best shapes found; from a machine-learned potential, ±3 kJ/mol)

C[C@@H]1N[C@H]2CC(C)(C)[C@]1(C)C2 < CC1N=CCC(C)(C)C1(C)C < C/C=N/C=C\C(C)(C)C(C)C < [C-]#[N+]C(C)C(C)(C)C(C)(C)C < C=CC(C)(C)C(C)(C)CC=N
0, 15, 88, 102, 104